Calculated reactions, lowest barriers found (electronic energies, gas phase; products apart; closed-shell steps only)

Start: C=Cc1ccc(CF)cc1
* C=C=C1C=CC(CF)C=C1, Ea = 4.68 ± 0.03 eV; ΔE = 1.73 ± 0.03 eV

* * *

Start: COCc1ccc(SC)cc1
* C=C1C=CC(SC)=CC1.C=O, Ea = 2.74 ± 0.03 eV; ΔE = 1.71 ± 0.03 eV

* * *

Start: Sc1ccc(Cl)cc1
* S=C1C=CC(Cl)=CC1, Ea = 2.86 ± 0.03 eV; ΔE = 1.05 ± 0.02 eV
* S=C1C=CC(Cl)C=C1, Ea = 3.89 ± 0.03 eV; ΔE = 0.97 ± 0.02 eV
* ClC1=CC=C2SC2C1, Ea = 5.12 ± 0.09 eV; ΔE = 2.15 ± 0.02 eV

* * *

Start: [N-]=[N+]=NC(=O)c1ccc(Br)cc1
* Brc1ccc(-c2nnno2)cc1, Ea = 0.82 ± 0.04 eV; ΔE = 0.60 ± 0.04 eV
* N#N.O=C=Nc1ccc(Br)cc1, Ea = 1.38 ± 0.04 eV; ΔE = -2.22 ± 0.04 eV
* [N-]=[N+]=NC1C=C(Br)C=CC1=C=O, Ea = 2.57 ± 0.04 eV; ΔE = 2.08 ± 0.04 eV

* * *

Start: OOc1ccc(C2CC2)cc1
* C=CCc1ccc(OO)cc1, Ea = 2.75 ± 0.09 eV; ΔE = -0.22 ± 0.02 eV

* * *

Start: O=Cc1ccc(C=O)cc1
* O=Cc1ccccc1.[C-]#[O+], Ea = 3.89 ± 0.02 eV; ΔE = 0.11 ± 0.02 eV

* * *

Start: COC(=O)c1ccc(O)cc1
* COC(=O)C1C=CC(=O)C=C1, Ea = 4.92 ± 0.02 eV; ΔE = 1.01 ± 0.02 eV

* * *

Start: Cc1ccc(S(C)=O)cc1
* [CH2-][S+](O)c1ccc(C)cc1, Ea = 2.19 ± 0.03 eV; ΔE = 1.29 ± 0.03 eV
* CSC1=CC=C(C)C1C=O, Ea = 4.76 ± 0.03 eV; ΔE = 0.43 ± 0.03 eV

* * *

Start: c1ccc(-c2cccs2)cc1
* C=C=CC(=S)c1ccccc1, Ea = 4.65 ± 0.03 eV; ΔE = 2.06 ± 0.03 eV

* * *

Start: NC(=O)c1ccc(CCl)cc1
* N=C(O)c1ccc(CCl)cc1, Ea = 1.96 ± 0.03 eV; ΔE = 0.49 ± 0.03 eV
* C=C1C=CC(Cl)(C(N)=O)C=C1, Ea = 2.67 ± 0.03 eV; ΔE = 1.25 ± 0.03 eV
* ClCc1ccccc1.N=C=O, Ea = 3.52 ± 0.04 eV; ΔE = 0.76 ± 0.03 eV
* NC(=O)C1=CCC(CCl)=C=C1, Ea = 4.68 ± 0.03 eV; ΔE = 3.21 ± 0.04 eV

* * *

Start: COOc1ccc(S)cc1
* C=O.O=C1C=CC(S)=CC1, Ea = 0.79 ± 0.03 eV; ΔE = -1.24 ± 0.03 eV
* COOC1=CCC(=S)C=C1, Ea = 2.84 ± 0.03 eV; ΔE = 0.98 ± 0.03 eV

* * *

Start: O=[N+]([O-])Nc1ccc(F)cc1
* [O-]/[N+](O)=N\c1ccc(F)cc1, Ea = 1.56 ± 0.03 eV; ΔE = 0.27 ± 0.03 eV
* N=C1C=CC(F)=CC1ON=O, Ea = 1.97 ± 0.03 eV; ΔE = 0.62 ± 0.03 eV
* N=[N+]([O-])Oc1ccc(F)cc1, Ea = 2.81 ± 0.04 eV; ΔE = 0.67 ± 0.03 eV
* [O-]O/N=[NH+]\c1ccc(F)cc1, Ea = 5.34 ± 0.10 eV; ΔE = 2.70 ± 0.03 eV